Calculated relative energies of isomers, kcal/mol (gas phase, no zero-point energy; best shapes found; machine-learned potential, ±0.7 kcal/mol)

| isomer | energy |
|---|---|
| C=C1COCC(C=S)S1 | 0.0 |
| C=CCSCC(=S)C=O | 0.0 |
| C1=C2CSCC(CO1)S2 | 0.4 |
| S/C1=C\O/C=C\CSC1 | 13.0 |